Isomers by computed energy, kJ/mol (electronic energies, gas phase; best shapes found; machine-learned potential)

| isomer | energy |
|---|---|
| COC1=C(N)NCC(C)S1 | 0 |
| CCSC1(OC)CN=C1N | 58 ± 3 |
| C=N/C(N)=C(/OC)SCC | 74 ± 3 |

| isomer | energy |
|---|---|
| CC(=O)N[C@H](C)O[C@@H](C)Cl | 0 |
| C/C(O)=N\[C@H](C)O[C@@H](C)Cl | 51 ± 3 |
| C=C(O)N[C@H](C)O[C@@H](C)Cl | 107 ± 3 |

| isomer | energy |
|---|---|
| CNC(C)(C)/C=C(\C)N | 0 |
| CN(C)C(C)(C)CC=N | 24 ± 3 |
| CN(C)C(C)(C)/C=C/N | 33 ± 3 |
| CN(C)C(C)(C)/[C-]=C/[NH3+] | 313 ± 3 |

| isomer | energy |
|---|---|
| CN(S)CC(=O)S | 0 |
| CN(S)CC(O)=S | 16 ± 2 |
| CN1CC(O)(S)S1 | 81 ± 2 |

| isomer | energy |
|---|---|
| N[C@H]1SC(=O)[C@@]1(F)Br | 0 |
| N[C@H]1S[C@@]1(F)C(=O)Br | 24 ± 2 |
| N=CC(F)(Br)C(=O)S | 31 ± 2 |
| N=CC(F)(Br)C(O)=S | 44 ± 2 |
| NC(SBr)C(F)=C=O | 118 ± 2 |

| isomer | energy |
|---|---|
| OC1=CCCC=CC1 | 0 |
| O[C@]12CCC=C[C@H]1C2 | 21 ± 1 |
| O[C@]12C=CCC[C@H]1C2 | 23 ± 1 |
| C=CCCC(=O)C=C | 27 ± 1 |
| C/C=C\CCC=C=O | 47 ± 1 |
| C=C[C@H]1C[C@@]1(O)C=C | 112 ± 2 |